Calculated reaction energies (gas phase, no zero-point energy; products apart; closed-shell steps only; ±3 kJ/mol)

{
  "reactant": "CS[C@@]1(OCCO)C[C@H]1C",
  "reactions_kj_mol": [
    {
      "product": "C=CO[C@]1(SC)C[C@H]1C.O",
      "reaction_energy": 37,
      "type": "loss of water"
    },
    {
      "product": "C=CC(C)(OCCO)SC",
      "reaction_energy": -19
    },
    {
      "product": "CS[C@@H]1OCCOC[C@H]1C",
      "reaction_energy": -68
    },
    {
      "product": "C=O.CO[C@]1(SC)C[C@H]1C",
      "reaction_energy": 82,
      "type": "loss of formaldehyde"
    }
  ]
}